Easiest reactions found, calculated (electronic energies, gas phase; products apart)

**CC[C@@](C[SiH3])(PC)[C@@H](C)Cl**

| product | barrier (kcal/mol) | reaction energy (kcal/mol) |
|---|---|---|
| C=CC(CC)(C[SiH3])PC.Cl | 44.2 ± 0.7 | 19.3 ± 0.7 |
| C/P=C(/C[SiH3])C(C)Cl.CC | 82.2 ± 2.1 | 17.8 ± 0.7 |
| C.C[C@@H](Cl)[C@@]1(C[SiH3])CP1C | 100.6 ± 2.1 | 12.1 ± 0.7 |
| CC[C@@]([SiH2]C)(PC)[C@@H](C)Cl | 118.0 ± 2.2 | -9.3 ± 0.7 |